Loss of chloromethane, calculated (electronic energies, gas phase; products apart; closed-shell steps only; ±0.6 kcal/mol)

(barrier, reaction energy; kcal/mol)
- COC(C)(Cl)PC → CCl.CPC(C)=O: 67.8, 1.8
- CO/C(Cl)=C(\C)C(O)Br → CC(=C=O)C(O)Br.CCl: 73.8, 6.7
- O=C(CS)CCl → CCl.O=C1CS1: 69.2, 24.9
- COC(C)(Cl)P1CCC1 → CC(=O)P1CCC1.CCl: 68.6, 2.9
- O=C(CCl)CC(F)(F)F → CCl.O=C=CC(F)(F)F: 96.7, 26.5